Computed reactant, transition state and product (gas phase, no zero-point energy; machine-learned potential, ±0.02 eV)

C=CC(CN)CC=O → C=C[C@@H]1CN[C@@H](O)C1

Reactant (Å):
C 0.03 1.78 1.97
C 0.83 1.06 1.18
C 0.41 -0.05 0.26
C 0.77 0.34 -1.17
N 0.30 -0.67 -2.12
C -1.06 -0.42 0.36
C -1.34 -1.78 -0.25
O -0.65 -2.75 -0.04
H -1.03 1.60 2.03
H 0.43 2.57 2.59
H 1.89 1.30 1.17
H 0.99 -0.94 0.53
H 0.26 1.28 -1.41
H 1.85 0.53 -1.23
H 0.48 -0.38 -3.07
H 0.79 -1.54 -1.97
H -1.37 -0.49 1.40
H -1.69 0.33 -0.13
H -2.25 -1.86 -0.87

Transition state (Å), 1.33 eV above it:
C -0.01 1.93 1.95
C 0.83 1.27 1.15
C 0.51 0.05 0.36
C 0.78 0.23 -1.13
N 0.10 -0.92 -1.74
C -0.94 -0.43 0.37
C -1.01 -1.45 -0.76
O -0.44 -2.65 -0.52
H -1.03 1.61 2.09
H 0.31 2.81 2.49
H 1.85 1.64 1.06
H 1.13 -0.78 0.72
H 0.32 1.16 -1.48
H 1.84 0.23 -1.39
H -0.18 -0.80 -2.71
H 0.43 -2.02 -1.41
H -1.24 -0.90 1.31
H -1.61 0.42 0.17
H -1.98 -1.46 -1.28

Product (Å), at -0.28 eV:
C -0.05 1.94 1.95
C 0.82 1.34 1.14
C 0.55 0.12 0.32
C 0.77 0.33 -1.18
N 0.10 -0.82 -1.79
C -0.87 -0.43 0.34
C -0.86 -1.38 -0.85
O -0.43 -2.66 -0.40
H -1.06 1.56 2.09
H 0.22 2.82 2.51
H 1.81 1.76 1.05
H 1.23 -0.67 0.65
H 0.31 1.28 -1.48
H 1.82 0.37 -1.45
H -0.32 -0.60 -2.68
H 0.17 -2.97 -1.08
H -1.13 -0.95 1.26
H -1.58 0.38 0.17
H -1.84 -1.48 -1.32

Changing bonds at start, saddle and product (Å; atoms numbered as listed): N5-H16 1.01, 1.19, 2.26; N5-C7 2.72, 1.57, 1.45; O8-H16 2.70, 1.39, 0.96